Isomers by computed energy, kcal/mol (gas phase, no zero-point energy; best shapes found; from a machine-learned potential, ±0.6 kcal/mol)

O=C(F)C1([SiH3])C=CCCC1 < C=CCC/C=C(\[SiH3])C(=O)F < C=CC/C=C\C([SiH3])=C(/O)F
0.0, 19.9, 39.3

CC(C)=C(C)C(N)=O < CC(C)=CCC(=N)O < CC(C)=C1CC1(N)O
0.0, 9.8, 45.3

CCC/C(CBr)=C(/C)F < C=C(CCC)C(C)(F)Br < CC(F)(Br)C1(C)CCC1
0.0, 1.2, 1.7

C[C@H]1CC[Si@@H](O)S1 < O[Si@@H]1CC[C@@H](S)C1 < CC[SiH](O)CC=S < C[SiH](O)CCC=S < CC(S)CC[SiH]=O < CCC(S)C[SiH]=O
0.0, 22.2, 32.5, 33.9, 55.8, 56.6

CC(C)(O)SC=N < CC1(C)ONCS1 < C=C(C)SCNO < C=C(C)ONCS
0.0, 33.2, 47.5, 49.7

C#CNCC[SiH2]Cl < C=C=NCC([SiH3])Cl < C#CNCC([SiH3])Cl
0.0, 24.6, 38.6

CC1CC=C(CO)[SiH2]C1 < CC1C[SiH2]/C(=C\CO)C1 < CC1CC(=C([SiH3])CO)C1 < CC(C[SiH3])CC#CCO < CC(C[SiH3])C/C=C1\CO1
0.0, 4.5, 29.9, 39.5, 47.0

C[C@@H]1CS[C@@H](CO)O1 < C=C(C)OC(O)CS < C=C(C)OC(S)CO
0.0, 9.6, 16.1

C=NC(=C)/C(N)=C/C < C/N=C1/CC(C)C1=N < C=NC1=C(N)C(C)C1 < C=NC(=C=N)CCC < C/N=C1/C[C@@H]2C[C@]12N < C/N=C1\[C@@H]2[C@@H](C)[C@]12N < C[C@@H]1CC2=NC[C@@]21N
0.0, 1.2, 2.0, 10.6, 14.9, 30.6, 35.4

C=C1[C@@H]2CN(C)C[C@]12C < CC1=C2CC2CN(C)C1 < CC1=C2[CH-]C2C[NH+](C)C1
0.0, 9.2, 69.4